[R]c1cc(N)n[nH]1 ([1,5] hydrogen shift): computed barriers for 6 substituents R (electronic energies, gas phase; lowest routes found; machine-learned potential, ±0.6 kcal/mol)

R = propargyl: C#CCc1cc(N)n[nH]1 → C#CCc1cc(N)[nH]n1

barrier, reaction energy (kcal/mol)
R = hydroxy, 47.5, -1.6
R = tert-butyl, 48.3, 2.4
R = H, 48.9, 2.6
R = cyano, 49.9, 1.4
R = propargyl, 50.9, 2.4
R = formyl, 51.3, 2.3